Dissociation, calculated reaction energy (gas phase, no zero-point energy; products in contact; closed-shell steps only; machine-learned potential)

(reaction energy; kJ/mol)
CN(C)/C=C/[N+](=O)O[N+](=O)[O-] | CN(C)/C=C/[N+](=O)[O-].O=[N+]=O | +7 ± 3
NOC(=S)CC#CCl | N[O-].[S+]#CCC#CCl | +275 ± 9
C[C+](Cl)CCO | C=C(C)Cl.C=[OH+] | +63 ± 2
CN1CNC/C1=C(\N)Cl | CN1CNCC1=C=[NH2+].[Cl-] | +67 ± 3
CCN(P)SNC | CC[N+]#[PH2].CN[S-] | +188 ± 9
C=C1C[C@](N)(Br)[C@H](F)CO1 | C=C1CC(=[NH2+])C(F)CO1.[Br-] | +43 ± 3